Calculated reaction energies (electronic energies, gas phase; closed-shell steps only)

Reactant: CC(=O)[C@H]1COC=C[C@H]1C
Product: C=C(C(C)=O)C(C)CC=O
Reaction energy: 3 ± 1 kcal/mol

Reactant: NC[C@]12C[C@H](NN1)N2
Product: N=CC/C(CN)=[NH+]\[NH-]
Reaction energy: 3 ± 1 kcal/mol

Reactant: NC[C@]12C[C@H](NN1)N2
Product: [NH-]NC1(CN)CC=[NH+]1
Reaction energy: 50 ± 2 kcal/mol

Reactant: NC[C@]12C[C@H](NN1)N2
Product: [NH-]NC1CC(CN)=[NH+]1
Reaction energy: 53 ± 2 kcal/mol

Reactant: NC[C@]12C[C@H](NN1)N2
Product: NCC1(N)CC=NN1
Reaction energy: -31 ± 1 kcal/mol